Easiest reactions found, calculated (electronic energies, gas phase; products apart; from a machine-learned potential, ±2 kJ/mol)

C=C(CO/C=C\F)SC
1. C=C(CC(F)C=O)SC; activation energy 129 kJ/mol, energy change -92 kJ/mol  ([3,3] sigmatropic shift)
2. C=C(C)SC.O=C=CF; activation energy 214 kJ/mol, energy change 61 kJ/mol

C=COCC(=C)N
1. C=C(N)CCC=O; activation energy 147 kJ/mol, energy change -76 kJ/mol  ([3,3] sigmatropic shift)
2. CC1CC(=N)CO1; activation energy 225 kJ/mol, energy change -79 kJ/mol
3. C=C1COC(C)N1; activation energy 251 kJ/mol, energy change -53 kJ/mol
4. C=COCC(C)=N; activation energy 279 kJ/mol, energy change -6 kJ/mol  ([1,3] hydrogen shift)
5. CC1(N)C=COC1; activation energy 306 kJ/mol, energy change -59 kJ/mol
6. NC1=COCCC1; activation energy 311 kJ/mol, energy change -68 kJ/mol
7. CC1C=C(N)CO1; activation energy 385 kJ/mol, energy change -67 kJ/mol